Loss of ammonia, calculated barrier and reaction energy (gas phase, no zero-point energy; products apart; closed-shell steps only)

barrier, reaction energy in kJ/mol
C#C[C@](N)(NC)[C@@](C)(N)[SiH3] → C#C/C(=N/C)C(C)(N)[SiH3].N: 269 ± 3, 68 ± 3
NC1(O)CCCN1O → N.O=C1CCCN1O: 167 ± 3, -4 ± 2
C/C(N)=C(\O)C(N)NO → C/C(N)=C(O)/C=N/O.N: 230 ± 3, 9 ± 3
CC1(C)SCC1N → CC1(C)C=CS1.N: 305 ± 2, 82 ± 2
C[C@H](N)C[C@H]1CCCN1 → C=CCC1CCCN1.N: 291 ± 3, 76 ± 3
C=C(OCC)C(N)O → C=C(C=O)OCC.N: 178 ± 2, 45 ± 2
C#COCC(C)(N)O → C#COCC(C)=O.N: 168 ± 2, 45 ± 2
CC#CC(C)(Cl)N(N)CC → CC#CC(C)(Cl)/N=C/C.N: 337 ± 3, -40 ± 3
CC(CO)C(C)(C)ON → CC(=O)C(C)(C)CO.N: 286 ± 9, -158 ± 3
CCSC(C)C(N)(N)NO → CCSC(C)C(=N)NO.N: 237 ± 3, 35 ± 3
CC(CO)C(C)(C)ON → CC(=O)CC(C)CO.N: 306 ± 9, -152 ± 3
C#C[C@](N)(NC)[C@@](C)(N)[SiH3] → C#C/C(=N\C)C(C)(N)[SiH3].N: 230 ± 3, 28 ± 3